Addition, calculated barrier (gas phase, electronic energies; relative to separate molecules; closed-shell steps only)

barrier in kcal/mol
CC(=O)/C=C\C=O.CN | CNC(/C=C\O)C(C)=O | 15 ± 1
C=CC(=O)CCO.NO | NOC/C=C(\O)CCO | 24 ± 1
C=CC(=O)CCC(C)=O.F | CC(=O)CC/C(O)=C/CF | 24 ± 1
C=CC(=O)CBr.C=P | C=PO/C(=C\C)CBr | 28 ± 1
C=CO.CC(=O)/C=C/CCO | CC(=O)C(CC=O)CCCO | 29 ± 1
C#N.CC(=O)/C=C/OC(C)=O | CC(=O)OC(C#N)/C=C(/C)O | 31 ± 1
CC(=O)/C=C/c1cccs1.CNC | CC(=O)CC(c1cccs1)N(C)C | 31 ± 1
CC(=O)/C=C/c1ccco1.F | CC(O)(F)/C=C/c1ccco1 | 31 ± 1
C=CC(=O)CCOC.O=[O+][O-] | C=C(OOO)C(=O)CCOC | 34 ± 2
CC(=O)O.COC(=O)/C=C/C(C)=O | COC(=O)C(CC(C)=O)OC(C)=O | 36 ± 1
BO.C=CC(=O)CF | OBC/C=C(\O)CF | 37 ± 1
C=CC(=O)CC(F)(F)F.Cl | O=C(CCCl)CC(F)(F)F | 42 ± 1
C=CC(=O)CCO.Cl | O=C(CCO)CCCl | 42 ± 1
CC(=O)/C=C/C1CC1.O=CO | C/C(O)=C/C(C(=O)O)C1CC1 | 43 ± 1
CC(=O)/C=C/CCl.[SiH4] | CC(=O)C([SiH3])CCCl | 45 ± 1
C=CC(=O)CC(C)(C)C.S | CC(S)C(=O)CC(C)(C)C | 46 ± 1
C=CC(=O)C[SiH3].CO | COCCC(=O)C[SiH3] | 46 ± 1
CC(=O)/C=C/CO.CO | C/C(O)=C/C(CO)CO | 49 ± 1
C=C(O)SOC.Nc1nnoc1CBr | COS/C(O)=C/C1(CBr)ONN=C1N | 51 ± 1
C=CN(C)C.CC(=O)/C=C\OC(F)(F)F | C=C(/C=C\OC(F)(F)F)OCCN(C)C | 52 ± 1
C=CC(=O)COc1ccccc1.O | O=C(CCO)COc1ccccc1 | 54 ± 1
C=CC(=O)CS(C)=O.CCO | CCOC(C)C(=O)CS(C)=O | 55 ± 1
CC(=O)/C=C/[SiH3].CC(=O)O | CC(=O)CC([SiH3])CC(=O)O | 73 ± 1
C=CC(=O)CC(C)C.CS | CC(C)CC(=O)CCCS | 77 ± 1
C=CC(=O)CCOC.c1ccoc1 | COCCC(=O)CCc1ccoc1 | 85 ± 1